Calculated reaction energies (gas phase, no zero-point energy; products in contact; ±0.5 kcal/mol)

reactant: BrC1C[OH+]1
product: OC[CH+]Br
reaction energy: 3 kcal/mol

reactant: BrC1C[OH+]1
product: [OH+]=CCBr
reaction energy: -27 kcal/mol

reactant: BrC1C[OH+]1
product: OC1C[Br+]1
reaction energy: -26 kcal/mol

reactant: BrC1C[OH+]1
product: Br.C1=[O+]C1
reaction energy: 21 kcal/mol